Isomers, calculated energies in kcal/mol (gas phase, electronic energies; best shapes found; from a machine-learned potential)

| isomer | energy |
|---|---|
| C=CC(F)OC(C)=O | 0.0 |
| CC(=O)OC/C=C/F | 4.7 ± 0.6 |
| CC(=O)OC/C=C\F | 4.8 ± 0.6 |
| CC1(O)CC=C(F)O1 | 5.8 ± 0.6 |
| C=C1O[C@H](C)[C@H](F)O1 | 9.9 ± 0.6 |
| C=C1OCCC(F)O1 | 15.2 ± 0.6 |
| C[C@]12C[C@H](O1)[C@@H](F)O2 | 23.7 ± 0.6 |

---

| isomer | energy |
|---|---|
| CC1=C(N)C(O)CC1 | 0.0 |
| CC/C(C)=C(/N)C=O | 5.9 ± 0.6 |
| C[C@H]1CC[C@@H]2O[C@]12N | 11.2 ± 0.6 |
| C/C(=C\N)CCC=O | 12.5 ± 0.6 |
| C/C(=[C-]\[NH3+])CCC=O | 69.6 ± 0.6 |

---

| isomer | energy |
|---|---|
| C=C(/C=C\CC)CC(C)=O | 0.0 |
| CC/C=C\C1=CC(C)OC1 | 3.3 ± 0.4 |
| C=C(/C=C\CC)/C=C(/C)O | 5.2 ± 0.4 |
| CCC=C=C1COC(C)C1 | 16.1 ± 0.4 |

---

| isomer | energy |
|---|---|
| C=C(/C=C/O)S(C)(=O)=O | 0.0 |
| CS(=O)(=O)C1=CC(O)C1 | 14.1 ± 0.6 |
| CS1(=O)=C2CC2C(O)O1 | 50.7 ± 0.6 |

---

| isomer | energy |
|---|---|
| CCC1(SC2=NOC=NN2)CO1 | 0.0 |
| CC/C(CO)=[S+]\C1=NOC=N[N-]1 | 33.9 ± 2.2 |
| CCC1([SH+]C2=NOC=N[N-]2)CO1 | 58.5 ± 0.8 |

---

| isomer | energy |
|---|---|
| CCC(=S)SC(C)(C)C | 0.0 |
| CC(C(=S)S)C(C)(C)C | 2.2 ± 0.6 |
| C/C=C(\S)SC(C)(C)C | 8.3 ± 0.6 |